Computed reactions, easiest found (gas phase, electronic energies; products apart; from a machine-learned potential, ±3 kJ/mol)

product, barrier, reaction energy (kJ/mol)

Reactions of COP(=O)(CCCN)OC
COP1(O)(OC)CCCN1	149	97
COP(O)(=CCCN)OC	278	165  ([1,3] hydrogen shift)
COP1(O)(OC)CCC1N	318	190
COP1(O)(OC)CC1CN	332	257
C.C=CCN.COP(=O)=O	378	177
C=P(OC)(OC)OCCN	421	213  ([1,3] shift of a group)